Calculated relative energies of isomers, kJ/mol (electronic energies, gas phase; best shapes found; machine-learned potential, ±2 kJ/mol)

| isomer | energy |
|---|---|
| NC1NC(=O)CO1 | 0 |
| N/C=N\C(=O)CO | 16 |
| N=COCC(N)=O | 20 |
| N/C=N/C(=O)CO | 22 |
| N=CNC(=O)CO | 31 |
| NC1N=C(O)CO1 | 46 |